[4+2] cycloaddition: 6 computed examples (electronic energies, gas phase; relative to separate molecules; from a machine-learned potential)

barrier, reaction energy in kcal/mol
C=N/C=N/CN.FC1=C(Br)ON1>>NCN1C=NC[C@]2(F)NO[C@]12Br  18.5 ± 0.9  -68.5 ± 0.8
C=CC(=C)F.O=C=C1CNS1>>O=C1CC=C(F)CC12CNS2  20.8 ± 2.2  -57.8 ± 0.8
CPCC=O.N=CC=C=CO>>CPCC1NC=C/C(=C\O)O1  26.6 ± 0.8  -37.6 ± 0.8
C=NC(=S)OC.N#CCC(N)O>>COC1=NCC(CC(N)O)=NS1  29.1 ± 0.8  -18.0 ± 0.8
C=CC(=N)C#N.OB1C=CCO1>>C=CC1=C=N[C@H]2COB(O)[C@H]2N1  46.6 ± 0.8  +23.3 ± 0.9
C=C/C=C\Cl.COn1ncnn1>>CON1N=CN2CC=CC(Cl)N21  49.7 ± 2.2  +6.7 ± 0.8